Computed reactions and their energies (gas phase, electronic energies; reactants and products apart; closed-shell steps only; ±0.4 kcal/mol)

O=C=CB(O)O

| product | reaction energy (kcal/mol) | kind |
|---|---|---|
| C=C=O.O=BO | 36.3 | loss of ketene |
| O=C(O)/C=B/O | 51.2 | [1,3] shift of a group |
| C#COB(O)O | 17.6 | [1,3] shift of a group |
| OC#CB(O)O | 33.2 |  |

---

C=CC=C=O.CCO

| product | reaction energy (kcal/mol) | kind |
|---|---|---|
| C/C=C\C(=O)OCC | -40.4 | addition |
| C=C/C=C(\O)OCC | -15.6 | addition |
| C=CCC(=O)OCC | -37.6 | addition |
| CCOC(C)C=C=O | -17.0 | addition |